Computed reactions, easiest found (gas phase, electronic energies; relative to separate molecules; products apart, ions in contact; closed-shell steps only)

reaction, reaction energy, barrier (kcal/mol)
NP1C/C1=N\O>>C=C1N(O)P1N,+4.5 ± 0.4,20.7 ± 2.0
NP1C/C1=N\O>>C/C(N=O)=P/N,-8.2 ± 0.4,37.0 ± 0.5
C[C@@H](ON)C1=C[C@]1(O)S>>C=C(C(=O)S)C(C)ON,-44.3 ± 0.6,34.6 ± 0.6
C[C@@H](ON)C1=C[C@]1(O)S>>CC(ON)C1=CC1=O.S,+5.8 ± 0.6,38.8 ± 0.6
C[C@@H](ON)C1=C[C@]1(O)S>>CC(ON)C1=CC1=S.O,+1.6 ± 0.6,41.1 ± 0.7
C[C@@H](ON)C1=C[C@]1(O)S>>C/C(ON)=C1C=C/1O.S,+31.6 ± 0.6,54.5 ± 0.6
O=CN1CNNS1>>O/C=N\CNN=S,+2.0 ± 0.5,34.5 ± 0.5
O=CN1CNNS1>>C=NN[SH+]/N=C/[O-],+35.3 ± 0.5,60.4 ± 0.5
FC1CBCO1.N/C=C\CBr>>[NH2+]=CC(CBr)[BH-]1COC(F)C1,-7.6 ± 0.8,-2.7 ± 0.8
C[C+](C)C(C)C(C)(C)C>>C[C+](C)CCC(C)(C)C,-1.5 ± 0.4,18.2 ± 0.4
C[C+](C)C(C)C(C)(C)C>>CCC(C)[CH+]C(C)(C)C,+5.8 ± 0.4,39.5 ± 0.4
C[C+](C)C(C)C(C)(C)C>>C=CC(C)(C)C.C[CH+]C,+37.5 ± 0.4,90.8 ± 0.4
C/C=N\C(=O)F>>C=C/N=C(\O)F,+14.9 ± 0.4,37.2 ± 0.4
C/C=N\C(=O)F>>CC(F)N=C=O,-5.5 ± 0.4,43.9 ± 0.4
C/C=N\C(=O)F>>C=CN=C=O.F,+11.2 ± 0.4,47.7 ± 0.5
C/C=N\C(=O)F>>FC1=NCCO1,+9.6 ± 0.4,71.0 ± 0.4
CC(C)(Br)P(CN)N[SiH3]>>Br.C=C(C)P(CN)N[SiH3],+24.4 ± 0.7,38.6 ± 0.7
CC(C)(Br)P(CN)N[SiH3]>>CC(C)(N[SiH3])P(Br)CN,-1.3 ± 0.6,41.9 ± 0.7
CC(C)(Br)P(CN)N[SiH3]>>CC(C)(Br)P1CN[SiH2]N1.[H][H],-2.5 ± 0.6,49.3 ± 0.6
CC(C)(Br)P(CN)N[SiH3]>>C=N.CC(C)(Br)PN[SiH3],+28.1 ± 0.6,63.8 ± 0.6
CC(C)(Br)P(CN)N[SiH3]>>CC(C)(Br)/P=C/N.N[SiH3],+29.2 ± 0.6,71.7 ± 0.6
CC(C)(Br)P(CN)N[SiH3]>>CC(C)Br.NC/P=N/[SiH3],+29.6 ± 0.6,85.3 ± 0.7
CC(C)(Br)P(CN)N[SiH3]>>CC(C)Br.NC/P=N\[SiH3],+29.6 ± 0.6,90.9 ± 0.6
NSCCl.OCC1(F)N=N1>>F.OCC1(NSCCl)N=N1,-5.1 ± 0.7,58.8 ± 0.7